C[Si](C)(Cl)CC(=O)O with 14 partners: lowest computed barriers found (gas phase, no zero-point energy; reactants and products apart; closed-shell steps only; ±0.8 kcal/mol)

| partner | products | barrier (kcal/mol) | reaction energy (kcal/mol) |
|---|---|---|---|
| furan | C[Si](C)(Cl)CC(=O)OC1CC=CO1 | 38 | -2 |
| hydrogen sulfide | C[Si](C)(Cl)CC(O)(O)S | 40 | 8 |
| isoprene | CC/C(C)=C\C[Si](C)(Cl)CC(=O)O | 79 | -20 |
| acetic acid | CC(=O)OC(O)(O)C[Si](C)(C)Cl | 17 | 4 |
| 2-methoxybutadiene | C=CC(C)(OC)O/C(O)=C\[Si](C)(C)Cl | 38 | 8 |
| hydrazine | C[Si](C)(Cl)CC(=O)NN.O | 36 | -7 |
| methanethiol | CSC(O)(O)C[Si](C)(C)Cl | 41 | 5 |
| phosphaethene | CPOC(=O)C[Si](C)(C)Cl | 12 | -33 |
| water | C[Si](C)(C)Cl.O=C(O)O | 83 | -2 |
| nitrone | CCN(C)O[Si](C)(Cl)CC(=O)O | 42 | -45 |
| methyl vinyl ether | COC(C)OC(=O)C[Si](C)(C)Cl | 34 | -20 |
| hydrogen chloride | C[Si](C)(Cl)CC(O)(O)Cl | 24 | 9 |
| trimethylphosphine | CP(C)CC(=O)C[Si](C)(C)Cl.O | 83 | 8 |
| hydrogen cyanide | C[Si](C)(Cl)CC(=O)OC=N | 23 | -4 |